Calculated barriers (electronic energies, gas phase; relative to separate molecules; closed-shell steps only)

Reactant: COC1=C/C(=[O+]/C)[BH2-]C1=O
Product: COC1=CC(OC)BC1=O
Barrier: 69 ± 3 kJ/mol

---

Reactant: C=C1CC(C)(C)CC(C)O1
Product: C=CCC(C)(C)CC(C)=O
Barrier: 227 ± 2 kJ/mol

Reactant: C=C1CC(C)(C)CC(C)O1
Product: C/C=C/C(C)(C)CC(C)=O
Barrier: 252 ± 2 kJ/mol

Reactant: C=C1CC(C)(C)CC(C)O1
Product: C=C=CC(C)(C)CC(C)O
Barrier: 351 ± 2 kJ/mol

Reactant: C=C1CC(C)(C)CC(C)O1
Product: C=COC(=C)CC(C)(C)C
Barrier: 489 ± 2 kJ/mol

---

Reactant: CNC(O)C=S.FC1=CNO1
Product: CN[C@H](O)CS[C@]1(F)C=NO1
Barrier: 61 ± 3 kJ/mol

Reactant: CNC(O)C=S.FC1=CNO1
Product: CN[C@H](C=S)O[C@@]1(F)CNO1
Barrier: 175 ± 3 kJ/mol

---

Reactant: CO/C=C(/CO)COC
Product: C=C(CO)COC.C=O
Barrier: 225 ± 2 kJ/mol

Reactant: CO/C=C(/CO)COC
Product: C=O.CO/C=C\COC
Barrier: 324 ± 2 kJ/mol

Reactant: CO/C=C(/CO)COC
Product: COCC(C)(C=O)CO
Barrier: 328 ± 2 kJ/mol

---

Reactant: CC1=C([C@H](C)O)C(Cl)=C[Si@@H]1C
Product: CC1=[SiH][C@@H](C)C(Cl)=C1[C@H](C)O
Barrier: 277 ± 3 kJ/mol

Reactant: CC1=C([C@H](C)O)C(Cl)=C[Si@@H]1C
Product: CC1=C2[C@H](C)O[C@@]2(Cl)C[Si@@H]1C
Barrier: 337 ± 3 kJ/mol

Reactant: CC1=C([C@H](C)O)C(Cl)=C[Si@@H]1C
Product: CC1=CC(Cl)=C[SiH]1C.CC=O
Barrier: 356 ± 3 kJ/mol

Reactant: CC1=C([C@H](C)O)C(Cl)=C[Si@@H]1C
Product: C.CC1=C(C=O)C(Cl)=C[SiH]1C
Barrier: 374 ± 3 kJ/mol

---

Reactant: C[SiH2]C1(C)C=CC=NC1
Product: C[SiH2]N1C=CC=C(C)C1
Barrier: 112 ± 3 kJ/mol

Reactant: C[SiH2]C1(C)C=CC=NC1
Product: C=N/C=C\C=C(\C)[SiH2]C
Barrier: 176 ± 3 kJ/mol

Reactant: C[SiH2]C1(C)C=CC=NC1
Product: C[SiH2]C1(C)C=NC=CC1
Barrier: 188 ± 3 kJ/mol

Reactant: C[SiH2]C1(C)C=CC=NC1
Product: C[Si@H]1[C@@H]2C=CNC[C@@]21C
Barrier: 238 ± 3 kJ/mol

Reactant: C[SiH2]C1(C)C=CC=NC1
Product: C=[SiH2].CC1=CCC=NC1
Barrier: 254 ± 3 kJ/mol

Reactant: C[SiH2]C1(C)C=CC=NC1
Product: C[SiH2][C@]1(C)C=N[C@@H]2C[C@@H]21
Barrier: 261 ± 3 kJ/mol

---

Reactant: CC1=CC(C)C=C1
Product: CC1=CCC(C)=C1
Barrier: 119 ± 1 kJ/mol

Reactant: CC1=CC(C)C=C1
Product: CC1=CC=C(C)C1
Barrier: 122 ± 1 kJ/mol

Reactant: CC1=CC(C)C=C1
Product: CC1=CC=CC1C
Barrier: 198 ± 1 kJ/mol

Reactant: CC1=CC(C)C=C1
Product: CC1=C[C@H]2C[C@H]2C1
Barrier: 314 ± 1 kJ/mol

---

Reactant: CN1CC(=O)O1.OC1CCSO1
Product: CN(O)CC(=O)OC1CCSO1
Barrier: 170 ± 4 kJ/mol